Ring closure (ring of 6), calculated (gas phase, no zero-point energy; from a machine-learned potential)

(reaction energy, barrier; kcal/mol)
C=C=C(NC)/C(N)=C\C#CC | C=C1C(C)=C=CC(N)=C1NC | -8.1 ± 2.2 | 22.4 ± 0.8
CC/C(=C/C(C)=O)N=C=N | CCc1cc(C)oc(=N)n1 | -12.5 ± 0.7 | 4.7 ± 0.7
C#C/C(C)=N\C=C | CC1=C=CCC=N1 | 10.9 ± 0.5 | 34.8 ± 0.5
C=C=C=NC(=C)C | CC1=NC#CCC1 | 21.1 ± 0.5 | 53.4 ± 0.6